Calculated reactions, lowest barriers found (electronic energies, gas phase; products apart; from a machine-learned potential)

reaction, barrier, reaction energy (kJ/mol)
CC1=CC(C)=C2SC(N)=C12 -> CC1=CC(C)=C([S-])C1=C=[NH2+] | 135 ± 9 | 45 ± 3
CC1=CC(C)=C2SC(N)=C12 -> CC1=CC(C)=C(S)C1=C=N | 267 ± 3 | -61 ± 3
CC1=CC(C)=C2SC(N)=C12 -> CC1=CC(C)C2=C1C(=N)S2 | 286 ± 3 | -14 ± 3
OCC(=S)C(O)O -> O=C(O)C(S)CO | 135 ± 2 | -103 ± 2
OCC(=S)C(O)O -> O.O=CC(=S)CO | 201 ± 2 | 44 ± 2
OCC(=S)C(O)O -> OC(O)C1(S)CO1 | 215 ± 2 | 57 ± 2
OCC(=S)C(O)O -> O/C=C(/S)C(O)O | 259 ± 2 | -10 ± 2
OCC(=S)C(O)O -> O/C=C(/CO)SO | 295 ± 2 | 56 ± 2
OCC(=S)C(O)O -> OCC(S)=C(O)O | 301 ± 2 | -16 ± 2
C=C(S)C(=C)C(C)NC -> CNC(C)/C(C)=C1\CS1 | 188 ± 3 | 13 ± 3
C=C(S)C(=C)C(C)NC -> C[NH2+]C(C)C1=C([S-])CC1 | 207 ± 3 | 51 ± 3
C=C(S)C(=C)C(C)NC -> C=C(C(C)=S)C(C)NC | 243 ± 3 | -16 ± 3